Lowest calculated barriers found (electronic energies, gas phase; reactants and products apart; closed-shell steps only)

reaction, reaction energy, barrier (eV)
CC=C=C=CO.O=C=C1NC1=O -> C[C@@H]1C#C[C@H](O)[C@@]2(NC2=O)C1=O | -1.59 ± 0.04 | 0.84 ± 0.04
N=C[C@@H](O)[C@@]1(N)CN1 -> N=CC(O)C(=N)CN | -0.53 ± 0.02 | 2.46 ± 0.02
N=C[C@@H](O)[C@@]1(N)CN1 -> N/C=C/O.N=C1CN1 | 1.67 ± 0.02 | 2.77 ± 0.02
N=C[C@@H](O)[C@@]1(N)CN1 -> N/C=C/O.NC1=CN1 | 3.08 ± 0.02 | 3.82 ± 0.03
N=C[C@@H](O)[C@@]1(N)CN1 -> N=CC=O.NC1CN1 | 1.02 ± 0.02 | 4.48 ± 0.02
COC1(C)CC(C)=CP1 -> CC1=CP=C(C)C1.CO | 0.36 ± 0.03 | 2.16 ± 0.03
COC1(C)CC(C)=CP1 -> C=C1CC(C)=CP1.CO | 0.73 ± 0.03 | 2.85 ± 0.03
COC1(C)CC(C)=CP1 -> C.COC1=PC=C(C)C1 | 0.36 ± 0.03 | 3.61 ± 0.09
COC1(C)CC(C)=CP1 -> CO/C(C)=P\C=C(C)C | 0.58 ± 0.03 | 4.15 ± 0.03
CC[C@@H]1[C@@H]2S[C@]12C -> CC/C=C/C(C)=S | -1.21 ± 0.02 | 1.25 ± 0.02
CC[C@@H]1[C@@H]2S[C@]12C -> CC/C=C(\C)C=S | -1.15 ± 0.02 | 1.29 ± 0.02
O=C(Cl)[C@@]1(O)C[C@H](O)C[C@H]1P -> Cl.O=C1C[C@H](O)C[C@H]1P.[C-]#[O+] | 0.50 ± 0.03 | 1.45 ± 0.03
O=C(Cl)[C@@]1(O)C[C@H](O)C[C@H]1P -> O[C@@H]1C[C@@H](P)[C@@]2(C1)O[C@]2(O)Cl | 1.06 ± 0.03 | 2.65 ± 0.03
O=C(Cl)[C@@]1(O)C[C@H](O)C[C@H]1P -> O.O=C(Cl)[C@@]1(O)CC=C[C@H]1P | 0.47 ± 0.03 | 3.11 ± 0.03
O=C(Cl)[C@@]1(O)C[C@H](O)C[C@H]1P -> C[C@](O)(C(=O)Cl)[C@H](P)CC=O | 0.23 ± 0.03 | 3.80 ± 0.03
C=C=C(C)PC(C)N -> C=CC(C)=P.CC=N | 0.23 ± 0.02 | 1.77 ± 0.02
C=C=C(C)PC(C)N -> C=C/C(C)=P/C(C)N | -0.51 ± 0.02 | 2.07 ± 0.02
C=C=C(C)PC(C)N -> CC1=C(C)P1C(C)N | -0.19 ± 0.02 | 2.54 ± 0.09